Calculated barriers for different R in [R]C=CC#N with silane (addition) (electronic energies, gas phase; relative to separate molecules; lowest routes found; ±0.5 kcal/mol)

R = cyclobutyl: N#C/C=C\C1CCC1.[SiH4] → N#CC([SiH3])CC1CCC1

barrier, kcal/mol
C[Si](C)(C)/C=C\C#N.[SiH4] → C[Si](C)(C)CC([SiH3])C#N: 48.0
N#C/C=C\C1CCC1.[SiH4] → N#CC([SiH3])CC1CCC1: 50.2
C=CC#N.[SiH4] → CC([SiH3])C#N: 51.5
CC(=O)N/C=C\C#N.[SiH4] → CC(=O)NCC([SiH3])C#N: 53.2
N#C/C=C\O.[SiH4] → N#CC([SiH3])CO: 53.4
N#C/C=C\F.[SiH4] → N#CC([SiH3])CF: 53.6